Calculated start, saddle point and product (electronic energies, gas phase; ±0.6 kcal/mol)

FC1=C[C@H]2O[C@H]2[C@@H]1Cl → O=C/C=C\C(F)=C\Cl

12
reactant, positions in Å
F 2.025 1.165 -1.076
C 0.931 0.703 -0.484
C -0.113 1.423 -0.074
C -1.149 0.483 0.422
O -1.637 -0.419 -0.602
C -0.621 -0.877 0.281
C 0.775 -0.773 -0.303
Cl 1.983 -1.415 0.846
H -0.216 2.491 -0.151
H -1.877 0.765 1.166
H -0.866 -1.706 0.929
H 0.891 -1.324 -1.232

12
transition state, 40.6 kcal/mol above the reactant
F 2.265 1.158 -0.271
C 1.045 0.679 -0.309
C -0.076 1.461 -0.096
C -1.104 0.649 0.339
O -1.705 -1.335 -0.362
C -0.796 -0.803 0.385
C 0.773 -0.733 -0.421
Cl 2.053 -1.779 0.156
H -0.100 2.535 -0.187
H -2.119 0.967 0.519
H -0.541 -1.236 1.367
H 0.431 -1.047 -1.399

12
product, -4.2 kcal/mol relative to the reactant
F 2.199 1.178 0.502
C 1.203 0.486 -0.063
C -0.064 1.206 -0.089
C -1.283 0.675 0.095
O -2.658 -1.196 0.493
C -1.547 -0.711 0.518
C 1.444 -0.707 -0.611
Cl 2.983 -1.446 -0.571
H 0.030 2.267 -0.291
H -2.162 1.294 -0.027
H -0.689 -1.284 0.900
H 0.670 -1.245 -1.135

Changing bonds at start, saddle and product (Å; atoms numbered as listed): C4–O5 1.45, 2.19, 2.35; C6–C7 1.52, 1.76, 3.20